Lowest calculated barriers found (gas phase, no zero-point energy; relative to the pair in contact; products in contact; closed-shell steps only; ±0.6 kcal/mol)

reaction, barrier, reaction energy (kcal/mol)
N.[CH2-]C#CC(F)(F)F>>N.[CH-]=C=CC(F)(F)F,61,-1